Calculated reaction path (electronic energies, gas phase; ±1 kcal/mol)

CC(=O)NNC(=O)Nc1ccccc1 → CC(=O)N/N=C(\[O-])[NH2+]c1ccccc1 ([1,3] hydrogen shift)

25
reactant, positions in Å
N -0.668 1.670 0.487
C -0.880 0.665 1.393
O -1.195 0.892 2.549
N -0.787 -0.624 0.906
C -0.201 1.569 -0.843
C 0.837 2.402 -1.255
C 1.283 2.363 -2.569
C 0.710 1.477 -3.476
C -0.323 0.645 -3.062
C -0.793 0.697 -1.756
N -0.759 -1.591 1.915
C 0.214 -2.538 1.818
C 0.348 -3.439 3.013
O 0.890 -2.644 0.807
H -0.638 2.575 0.925
H -0.083 -0.841 0.207
H 1.296 3.073 -0.540
H 2.087 3.014 -2.880
H 1.063 1.439 -4.496
H -0.783 -0.037 -3.762
H -1.619 0.075 -1.444
H -1.069 -1.223 2.803
H 0.395 -4.469 2.672
H 1.285 -3.206 3.515
H -0.475 -3.323 3.713

25
transition state, 50.1 kcal/mol above the reactant
N 0.398 1.147 0.307
C -0.571 0.294 1.116
O -1.722 0.543 1.397
N 0.285 -0.690 1.335
C 0.075 1.469 -1.055
C 0.871 2.395 -1.722
C 0.616 2.686 -3.055
C -0.430 2.054 -3.718
C -1.220 1.134 -3.042
C -0.975 0.835 -1.705
N -0.100 -1.766 2.100
C 0.827 -2.664 2.533
C 0.268 -3.756 3.411
O 1.998 -2.602 2.218
H 0.667 1.976 0.826
H 1.071 0.085 0.625
H 1.692 2.873 -1.202
H 1.238 3.402 -3.573
H -0.628 2.281 -4.756
H -2.039 0.646 -3.550
H -1.604 0.137 -1.173
H -1.044 -1.743 2.451
H 0.365 -4.703 2.885
H 0.871 -3.811 4.313
H -0.774 -3.602 3.677

25
product, 32.7 kcal/mol relative to the reactant
N 0.617 1.277 0.391
C -0.198 0.213 1.171
O -1.363 0.503 1.433
N 0.616 -0.773 1.365
C 0.206 1.536 -0.995
C 0.917 2.487 -1.714
C 0.563 2.739 -3.033
C -0.492 2.043 -3.613
C -1.191 1.096 -2.875
C -0.847 0.831 -1.552
N -0.003 -1.793 2.062
C 0.694 -2.892 2.457
C -0.137 -3.899 3.215
O 1.874 -3.065 2.224
H 0.559 2.140 0.928
H 1.574 0.923 0.424
H 1.739 3.020 -1.254
H 1.112 3.475 -3.602
H -0.768 2.242 -4.638
H -2.012 0.558 -3.325
H -1.395 0.114 -0.962
H -0.967 -1.656 2.323
H -0.071 -4.854 2.698
H 0.291 -4.027 4.207
H -1.183 -3.614 3.310

Bond lengths, start to saddle to product (Å; atoms in order): N4–H16 1.02, 1.31, 2.16; N1–H16 2.59, 1.30, 1.02